Calculated reactions, lowest barriers found (electronic energies, gas phase; relative to separate molecules; machine-learned potential, ±1.5 kJ/mol)

From C=CO.Oc1ccco1

| product | barrier (kJ/mol) | reaction energy (kJ/mol) | kind |
|---|---|---|---|
| C[C@H](O)[C@@H]1C=COC1=O | 69 | -143 | addition |
| O=C1OC=CC1CCO | 127 | -134 | addition |
| O=CCC1C=C(O)OC1 | 135 | -73 | addition |
| O=CCC1CC=C(O)O1 | 146 | -77 | addition |
| CC(O)Oc1ccco1 | 151 | -90 | addition |
| OCCOc1ccco1 | 242 | -53 | addition |